Loss of hydrogen bromide, calculated barrier (gas phase, no zero-point energy; relative to separate molecules; closed-shell steps only; from a machine-learned potential)

(barrier; kJ/mol)
O=C(Br)C(=O)C(F)CO → Br.O=C1OCC(F)C1=O: 107 ± 3
CCOCCC(Br)NO → Br.CCOCC/C=N\O: 108 ± 3
N=CC(Br)/C=N\S → Br.N=C/C=C\N=S: 179 ± 9
B1C2=C1OC2.CC(O)(Br)CN → B1C2=C1OC2.Br.CC(=O)CN: 105 ± 4
CC/C(=C/C(C)Br)CF → Br.C/C=C/C(=C\F)CC: 157 ± 3
Cl[C@@H]1[C@@H](Br)O[C@H]1Br → Br.ClC1=COC1Br: 229 ± 2
C[C@](O)(CS)[C@H](O)Br → Br.CC(O)(C=O)CS: 134 ± 3
C=C1/C(=C/SBr)C1C → Br.C=C1C(C)=C1C=S: 189 ± 3
CC(C)CC(Br)NO → Br.CC(C)C/C=N/O: 117 ± 2
C/C=C(\C(C)(C)O)C(C)(O)Br → Br.C/C=C(/C(C)=O)C(C)(C)O: 125 ± 4
CC[C@H](Br)[C@H](N)O → Br.CC/C=C(\N)O: 248 ± 2
NOC(F)(Br)C#CO → Br.NOC(F)=C=C=O: 98 ± 3